[1,6] hydrogen shift: 7 computed examples (gas phase, no zero-point energy; closed-shell steps only; from a machine-learned potential)

reaction energy, barrier in kcal/mol
- CB/C(C)=C\C1=CC(C)O1 → C=[BH-]/C(C)=C\C1=[O+]C(C)C1: 17.6 ± 0.7, 40.1 ± 0.7
- C=C=C(N)C#CSCCC → C=CC(N)=C=[C-]/[S+]=C\CC: 17.4 ± 2.1, 49.5 ± 0.7
- CC1=CCNC=C1OC#N → CC1=CC[N-]C=C1OC#[NH+]: 42.8 ± 2.1, 74.4 ± 0.7
- C/C=N/NCCS → CC/N=[NH+]/CC[S-]: 32.4 ± 0.5, 47.6 ± 0.5
- CSC/N=C(\Cl)S/N=C(\O)Cl → CSC/[NH+]=C(\Cl)S/N=C(\[O-])Cl: 0.1 ± 0.8, 4.5 ± 0.8
- C/C=N/NCCS → CC/N=[NH+]\CC[S-]: 34.5 ± 0.5, 43.4 ± 0.5
- N=CC(Cl)=C=C(N)N → [NH-]C(N)=C=C(Cl)C=[NH2+]: 22.5 ± 0.6, 45.6 ± 0.6